Calculated start, saddle point and product (gas phase, electronic energies; machine-learned potential, ±6 kJ/mol)

CN=C=NC(C#N)CN=O → CN=C=[N+]=C(C#N)CN[O-] ([1,3] hydrogen shift)

16
reactant, positions in Å
C -1.36 -2.69 -0.57
N -1.12 -1.88 0.62
C -0.85 -0.70 0.67
N -0.70 0.51 0.86
C 0.63 1.10 0.89
C 0.62 2.28 1.76
N 0.64 3.22 2.43
C 1.05 1.51 -0.52
N 1.27 0.25 -1.28
O 0.65 0.21 -2.32
H -1.13 -2.15 -1.48
H -2.40 -2.98 -0.57
H -0.75 -3.58 -0.50
H 1.37 0.40 1.28
H 0.30 2.13 -1.00
H 2.02 2.01 -0.49

16
transition state, 176 kJ/mol above the reactant
C -1.64 -2.48 -0.61
N -1.36 -1.66 0.56
C -1.01 -0.51 0.59
N -0.77 0.69 0.75
C 0.52 1.26 0.71
C 0.98 1.92 1.90
N 1.40 2.45 2.84
C 1.00 1.71 -0.61
N 1.66 0.31 -0.77
O 1.03 -0.50 -1.44
H -1.40 -1.95 -1.53
H -2.70 -2.75 -0.60
H -1.05 -3.39 -0.54
H 1.55 0.20 0.49
H 0.25 1.86 -1.37
H 1.78 2.47 -0.59

16
product, +82 kJ/mol relative to the reactant
C -1.34 -2.68 0.00
N -1.44 -1.48 0.81
C -1.15 -0.34 0.53
N -1.02 0.87 0.32
C 0.16 1.58 0.49
C 0.90 1.49 1.69
N 1.50 1.47 2.68
C 0.81 1.98 -0.77
N 1.35 0.65 -1.12
O 0.61 -0.23 -1.64
H -0.80 -2.48 -0.92
H -2.34 -3.03 -0.22
H -0.82 -3.44 0.58
H 2.07 0.31 -0.48
H 0.12 2.29 -1.54
H 1.64 2.68 -0.63

Bond lengths, start to saddle to product (Å; atoms in order): C5-H14 1.09, 1.49, 2.49; N9-H14 2.57, 1.27, 1.02